Computed reactions and their energies (gas phase, no zero-point energy; products apart; closed-shell steps only)

reaction, reaction energy (kJ/mol)
O=NC1=CC(=O)O1>>O=C=CC(=O)N=O  -101 ± 9
O=NC1=CC(=O)O1>>O=C1OC1C#[N+][O-]  -8 ± 9
O=NC1=CC(=O)O1>>C#CN=O.O=C=O  -33 ± 9
CS[C@H]1OCC[C@H](O)O1>>CSC(O)OCCC=O  36 ± 3
CS[C@H]1OCC[C@H](O)O1>>CSC(O)CCOC=O  -37 ± 3
CS[C@H]1OCC[C@H](O)O1>>C[S+]1[CH-]OCCC(O)O1  232 ± 3
CS[C@H]1OCC[C@H](O)O1>>C=C[C@H](O)O[C@H](O)SC  53 ± 3
CS[C@H]1OCC[C@H](O)O1>>COCCC(O)OC=S  39 ± 3
CS[C@H]1OCC[C@H](O)O1>>CCOC(OC=O)SC  -4 ± 3
N#CN1CS/C(=C\Cl)N1>>N=C1SCN=C=NC1Cl  -41 ± 3
N#CN1CS/C(=C\Cl)N1>>C=NC#N.N=C1SC1Cl  51 ± 3
N#CN1CS/C(=C\Cl)N1>>N#CN(CS)N=C=CCl  99 ± 3
CC1CC=C(N)CC1>>CC1CCC(=N)CC1  -11 ± 2
CC1CC=C(N)CC1>>C=CC(N)C/C=C/C  115 ± 2